Calculated reaction path (gas phase, no zero-point energy; ±0.6 kcal/mol)

OCC(CO)=C1NCN1 → C=C(CO)C1=NCN1.O (loss of water)

19
reactant, positions in Å
O -2.0 -1.6 0.0
C -1.1 -1.0 -1.0
C -0.5 0.2 -0.3
C -1.3 1.4 -0.1
O -2.4 1.1 0.9
C 0.8 0.1 0.1
N 1.6 1.1 0.7
C 2.7 0.0 0.7
N 1.8 -0.9 0.1
H -2.5 -2.3 -0.4
H -0.4 -1.7 -1.3
H -1.7 -0.7 -1.8
H -1.8 1.8 -1.0
H -0.8 2.2 0.4
H -2.6 0.2 0.8
H 1.8 1.9 0.3
H 3.6 0.3 0.1
H 3.0 -0.3 1.7
H 1.5 -1.7 0.5

19
transition state, 36.0 kcal/mol above the reactant
O -1.0 -1.8 0.4
C -0.9 -0.6 -1.4
C -0.5 0.6 -0.8
C -1.5 1.4 -0.2
O -1.9 0.9 1.0
C 0.8 0.4 -0.2
N 1.6 1.2 0.6
C 2.3 -0.1 1.0
N 1.3 -0.8 0.1
H -1.3 -2.7 0.2
H -0.2 -1.3 -1.8
H -1.9 -0.7 -1.7
H -2.3 1.6 -0.9
H -1.1 2.4 0.0
H -1.8 -0.1 1.0
H 2.0 2.0 0.3
H 3.3 -0.2 0.6
H 2.2 -0.3 2.0
H 0.5 -1.5 0.4

19
product, -4.5 kcal/mol relative to the reactant
O -1.2 -2.0 1.2
C -0.6 -0.1 -2.0
C -0.5 0.5 -0.8
C -1.5 1.3 -0.1
O -1.8 0.8 1.1
C 0.8 0.2 -0.1
N 1.6 1.2 0.5
C 2.4 -0.1 0.9
N 1.3 -0.9 0.3
H -1.5 -2.8 0.7
H 0.2 -0.7 -2.5
H -1.5 0.0 -2.6
H -2.4 1.3 -0.8
H -1.2 2.3 -0.0
H -1.8 -0.2 1.1
H 2.0 1.9 -0.0
H 3.3 -0.2 0.4
H 2.5 -0.2 2.0
H -0.3 -1.9 0.9

Bond lengths, start to saddle to product (Å; atoms in order): O1–C2 1.44, 2.14, 3.78; N9–H19 1.01, 1.10, 1.96; O1–H19 3.53, 1.54, 0.97